[R]C1=CCC1 with phosphine (addition): computed barriers against R (gas phase, no zero-point energy; relative to separate molecules; lowest routes found)

R = 4-aminophenyl: Nc1ccc(C2=CCC2)cc1.P → Nc1ccc([C@@H]2CC[C@H]2P)cc1

barrier, kcal/mol
COC(=O)C1=CCC1.P → COC(=O)[C@@H]1CC[C@H]1P: 41.0 ± 0.6
CP(C)C1=CCC1.P → CP(C)[C@@H]1CC[C@H]1P: 43.5 ± 0.6
NC(=O)C1=CCC1.P → NC(=O)[C@@H]1CC[C@H]1P: 44.7 ± 0.6
C1=CCC1.P → PC1CCC1: 45.0 ± 0.4
OCC1=CCC1.P → OC[C@@H]1CC[C@H]1P: 45.0 ± 0.5
CC(C)(C)C1=CCC1.P → CC(C)(C)[C@@H]1CC[C@H]1P: 45.5 ± 0.6
C#CCC1=CCC1.P → C#CC[C@@H]1CC[C@H]1P: 45.7 ± 0.6
N#CCC1=CCC1.P → N#CC[C@@H]1CC[C@H]1P: 45.9 ± 0.6
CSC1=CCC1.P → CS[C@@H]1CC[C@H]1P: 46.9 ± 0.5
OCCC1=CCC1.P → OCC[C@@H]1CC[C@H]1P: 47.5 ± 0.6
Nc1ccc(C2=CCC2)cc1.P → Nc1ccc([C@@H]2CC[C@H]2P)cc1: 47.7 ± 0.8
C=CC1=CCC1.P → C=C[C@@H]1CC[C@H]1P: 49.8 ± 0.5
NC1=CCC1.P → N[C@@H]1CC[C@H]1P: 50.9 ± 0.4
COC1=CCC1.P → CO[C@@H]1CC[C@H]1P: 51.1 ± 0.5
C1=C(Oc2ccccc2)CC1.P → P[C@@H]1CC[C@H]1Oc1ccccc1: 51.4 ± 0.8